Addition, calculated barrier and reaction energy (gas phase, electronic energies; relative to separate molecules; closed-shell steps only; ±0.8 kcal/mol)

barrier, reaction energy in kcal/mol
CC#C/C=C\N.O=CCN=O | CC#C[C@H](C=N)[C@@H](O)CN=O | 17.8 | -13.7
C=CC=C(C)C.F/C(Cl)=C(/S)Cl | C=C[C@H](C(=C)C)[C@](F)(Cl)[C@@H](S)Cl | 37.6 | -24.8
CSC(=S)C#N.NC1=CSCO1 | CS[C@H](C#N)S[C@H]1SCOC1=N | 4.5 | -25.3
BrC1NO1.NN1BCS1 | NN1SC[BH-]1[NH+]1OC1Br | 2.6 | -4.1
OC1C=NC1.OC=C1CCC1 | OCC1([C@H]2N=C[C@@H]2O)CCC1 | 35.1 | -27.9
CSC(C)[SiH3].NC#CC=O | CSC([SiH3])CC(N)=C=CO | 63.7 | -19.8
NC#CC=O.O=COC1CC1 | NC(=C=C=O)C(O)OC1CC1 | 33.8 | -19.2
F/C=C\C(=S)S.Fc1ccc(Cl)o1 | F/C=C\C(=S)SC1(Cl)CC=C(F)O1 | 29.9 | -8.5
C=C(S)ONC.CC(S)SC=O | CNOC(=S)C[C@H](O)S[C@H](C)S | 17.5 | -23.0
CSC(C)[SiH3].NC#CC=O | CSC(C)([SiH3])C(N)=C=CO | 61.1 | -22.2